[1,3] shift of a group: 6 computed examples (gas phase, electronic energies; closed-shell steps only; from a machine-learned potential)

reaction energy in kJ/mol
CC(C)=C(Cl)[BH2-]/[S+]=C/COCS>>BSC(COCS)C(Cl)=C(C)C  -104 ± 4
C#CC1=NOCO1>>C#CC(=O)N1CO1  79 ± 2
C/C=C(/CC)OCCO>>CCC(=O)C(C)CCO  -86 ± 2
CCOCN=C=O>>C=NC(=O)OCC  4 ± 2
C[C@@H]1C=CS[C@H]1C>>C[C@@H]1C(C=S)[C@H]1C  95 ± 2
FC1=NOCO1>>O=NC1(F)CO1  134 ± 2